Calculated relative energies of isomers, kJ/mol (gas phase, electronic energies; best shapes found; ±2 kJ/mol)

O/C([BH2-]F)=[O+]\C(F)F < [OH+]=C(F)[BH2-]OC(F)F < BC(O)(F)OC(F)F
0, 1, 97